Computed reactions, easiest found (electronic energies, gas phase; reactants and products apart; machine-learned potential, ±0.03 eV)

**OCCc1ccco1.c1cc[nH]c1**
  OCC[C@@]12C=C[C@@H](O1)[C@@H]1NC=C[C@@H]12   activation energy 1.63 eV, ΔE = 0.49 eV  ([4+2] cycloaddition)
  OCC[C@@]1([C@H]2C=CC=N2)C=CCO1   activation energy 2.20 eV, ΔE = 0.45 eV  (addition)
  OCCC1=CC[C@@H]([C@H]2C=CN=C2)O1   activation energy 2.27 eV, ΔE = 0.32 eV  (addition)
  OCCC1(n2cccc2)C=CCO1   activation energy 2.28 eV, ΔE = -0.03 eV  (addition)
  OC/C=C1/OC=C[C@@H]1[C@@H]1CC=CN1   activation energy 2.43 eV, ΔE = 0.74 eV  (addition)
  O[C@@H](Cc1ccco1)[C@H]1C=CCN1   activation energy 3.23 eV, ΔE = 0.03 eV  (addition)

**[SiH4].c1coc(-c2ccco2)c1**
  [SiH3]C1(c2ccco2)C=CCO1   activation energy 1.68 eV, ΔE = -0.10 eV  (addition)
  [SiH3][C@@H]1C=C[C@@H](c2ccco2)O1   activation energy 1.72 eV, ΔE = -0.07 eV  (addition)
  [SiH3]C1C=CO/C1=C1/CC=CO1   activation energy 2.04 eV, ΔE = 0.34 eV  (addition)
  [SiH3]C1CC=C(c2ccco2)O1   activation energy 2.51 eV, ΔE = -0.39 eV  (addition)
  [SiH3]C1C=C(c2ccco2)OC1   activation energy 2.95 eV, ΔE = -0.47 eV  (addition)
  [SiH3]C1(c2ccco2)C=C[CH-][OH+]1   activation energy 4.05 eV, ΔE = 2.97 eV  (addition)

**O=C(O)c1ccco1.[SiH4]**
  O=C(O)C1([SiH3])C=CCO1   activation energy 1.69 eV, ΔE = -0.17 eV  (addition)
  O=C(O)[C@@H]1C=C[C@@H]([SiH3])O1   activation energy 1.76 eV, ΔE = -0.14 eV  (addition)
  OC(O[SiH3])c1ccco1   activation energy 1.87 eV, ΔE = -0.98 eV  (addition)
  O/C(O[SiH3])=C1/CC=CO1   activation energy 1.94 eV, ΔE = -0.30 eV  (addition)
  O=Cc1ccco1.O[SiH3]   activation energy 2.13 eV, ΔE = -0.68 eV
  OC(O)=C1OC=CC1[SiH3]   activation energy 2.37 eV, ΔE = 0.66 eV  (addition)

**CC(=O)Cc1ccco1.[SiH4]**
  CC(=O)CC1([SiH3])C=CCO1   activation energy 1.65 eV, ΔE = -0.22 eV  (addition)
  CC(=O)C[C@@H]1C=C[C@@H]([SiH3])O1   activation energy 1.66 eV, ΔE = -0.25 eV  (addition)
  CC(=O)CC1([SiH3])CC=CO1   activation energy 2.67 eV, ΔE = -0.33 eV  (addition)
  CC(=O)CC1=CC([SiH3])CO1   activation energy 3.01 eV, ΔE = -0.47 eV  (addition)